Reactions found by calculation (gas phase, no zero-point energy; products apart; from a machine-learned potential, ±0.5 kcal/mol)

CC1=C[CH2:1][C:2]1(N)N>>CC(C=[CH2:1])=[C:2](N)N
broken C1–C2
Ea = 33 kcal/mol   ΔE = -13 kcal/mol

C[C:1]1=CC[C:2]1(N)[NH2:3]>>C/[CH:1]=C/C[C:2](N)=[NH:3]
broken C1–C2, N3–H4; formed C1–H4
Ea = 53 kcal/mol   ΔE = -19 kcal/mol

CC1=CC[C:1]1([NH2:2])[NH2:3]>>CC1=CC[C:1]1=[NH:3].[NH3:2]
broken C1–N2, N3–H4; formed N2–H4
Ea = 58 kcal/mol   ΔE = 11 kcal/mol

CC1=C[CH2:1]C1(N)[NH2:2]>>CC1=C[CH-:1]C1(N)[NH3+:2]
broken C1–H3; formed N2–H3
Ea = 71 kcal/mol   ΔE = 68 kcal/mol